Computed reactions, easiest found (gas phase, no zero-point energy; products apart; closed-shell steps only; machine-learned potential)

product, barrier, reaction energy (kJ/mol)

NCCF
C=CN.F	270 ± 1	+35 ± 1
CC=N.F	292 ± 2	+22 ± 1
C1CN1.F	297 ± 1	+106 ± 1
C=CF.N	307 ± 1	+65 ± 1
C=N.CF	357 ± 8	+104 ± 1
N/C=C\F.[H][H]	412 ± 1	+137 ± 1
N=CCF.[H][H]	452 ± 1	+135 ± 1
CC(N)F	508 ± 1	-49 ± 1
CCC/C(CC)=C(\Cl)CN
C=C.C=C(CC)C(Cl)CN	259 ± 3	+119 ± 3
CCCC(=C=CN)CC.Cl	268 ± 3	+118 ± 3
C.C=C(CCC)/C(Cl)=C/N	340 ± 3	+49 ± 3
CCC[C@H](CC)[C@@]1(Cl)CN1	353 ± 3	+46 ± 3
N[C@H](CF)C[C@@H]1CO1
NC(/C=C/CO)CF	260 ± 2	-41 ± 2
NC(CF)CCC=O	262 ± 9	-89 ± 2
CC(=O)CC(N)CF	269 ± 9	-125 ± 2
C=C(N)CC1CO1.F	269 ± 2	+24 ± 2
FC/C=C/C1CO1.N	272 ± 2	+72 ± 2
[NH3+][C@H]([CH-]F)C[C@@H]1CO1	291 ± 2	+278 ± 2
CC1CO1.N=CCF	440 ± 2	+89 ± 2
C=C(N)C(O)(CC)[SiH2]C
C=[SiH2].CC/C(O)=C(\C)N	192 ± 3	+187 ± 3
C=C.C[SiH2]/C(O)=C(\C)N	224 ± 3	+86 ± 3
C=C.C[SiH2]/C(O)=C(/C)N	246 ± 3	+100 ± 3
[CH-]=C([NH3+])C(O)(CC)[SiH2]C	306 ± 3	+274 ± 3
C=C(N)C(=O)[SiH2]C.CC	360 ± 3	+36 ± 3